Easiest reactions found, calculated (gas phase, electronic energies; products apart; closed-shell steps only; from a machine-learned potential, ±0.6 kcal/mol)

**C[C@@]1(CO)COO[C@H](S)O1**

| product | barrier (kcal/mol) | reaction energy (kcal/mol) | kind |
|---|---|---|---|
| CC(CO)(COO)OC=S | 41.8 | 8.5 |  |


**C=C(C)SC(C)(O)CO**

| product | barrier (kcal/mol) | reaction energy (kcal/mol) | kind |
|---|---|---|---|
| CC(=O)CO.CC(C)=S | 32.4 | 5.8 |  |
| C=C(C)S.CC(=O)CO | 45.0 | 10.2 |  |
| C=C(C)S.C=C(O)CO | 57.9 | 23.4 |  |


**C#C[C@@]1(CC)O[C@H]1F**

| product | barrier (kcal/mol) | reaction energy (kcal/mol) | kind |
|---|---|---|---|
| C#CC(F)(C=O)CC | 49.7 | -13.7 |  |
| CCC1=C=COC1F | 57.5 | 20.2 | [1,3] shift of a group |
| CCC(=C=CF)C=O | 68.4 | -17.4 |  |


**CC(=C=S)CCN**

| product | barrier (kcal/mol) | reaction energy (kcal/mol) | kind |
|---|---|---|---|
| C[C@@]1(C=S)C[C@@H]1N | 34.4 | 1.3 |  |
| CC1=C(S)C1CN | 77.0 | 26.9 |  |


**CSCC(C)(C)SC**

| product | barrier (kcal/mol) | reaction energy (kcal/mol) | kind |
|---|---|---|---|
| CS.CSC=C(C)C | 67.1 | 19.9 | loss of methanethiol |
| C=C(C)CSC.CS | 69.0 | 21.4 | loss of methanethiol |
| CSC(C)(C)[CH-][SH+]C | 82.8 | 55.5 | [1,2] hydrogen shift |


**C=C(N)BC(=O)N(C)CCF**

| product | barrier (kcal/mol) | reaction energy (kcal/mol) | kind |
|---|---|---|---|
| C=C(N)BN(C)CCF.[C-]#[O+] | 19.8 | -12.9 | loss of carbon monoxide |
| C=CN(C)C(=O)BC(=C)N.F | 67.5 | 7.3 | loss of hydrogen fluoride |